Computed reactant, transition state and product (electronic energies, gas phase; ±0.6 kcal/mol)

CC(C)(C)CC(O)Br → Br.CC(C)(C)CC=O (loss of hydrogen bromide)

21
reactant, positions in Å
C 1.772 -0.289 -0.756
C 0.853 0.533 0.125
O 3.071 -0.105 -0.311
Br 1.658 0.265 -2.665
C -0.605 0.070 0.268
C -1.283 1.051 1.223
C -1.358 0.077 -1.060
C -0.664 -1.330 0.881
H 1.499 -1.340 -0.805
H 1.314 0.501 1.116
H 0.889 1.570 -0.208
H 3.665 -0.601 -0.882
H -2.325 0.771 1.381
H -0.784 1.063 2.193
H -1.262 2.064 0.817
H -2.410 -0.153 -0.885
H -0.965 -0.661 -1.757
H -1.297 1.053 -1.542
H -0.243 -2.085 0.216
H -0.122 -1.367 1.827
H -1.701 -1.609 1.074

21
transition state, 26.1 kcal/mol above the reactant
C 1.693 -0.292 -0.612
C 0.859 0.528 0.283
O 2.952 -0.106 -0.609
Br 2.067 -0.198 -3.365
C -0.597 0.072 0.412
C -1.302 1.038 1.360
C -1.281 0.109 -0.954
C -0.650 -1.340 0.994
H 1.294 -1.094 -1.217
H 1.363 0.561 1.255
H 0.915 1.548 -0.113
H 3.256 -0.458 -1.503
H -2.346 0.750 1.484
H -0.832 1.040 2.343
H -1.278 2.056 0.968
H -2.327 -0.182 -0.851
H -0.814 -0.563 -1.674
H -1.248 1.112 -1.379
H -0.160 -2.067 0.344
H -0.173 -1.378 1.974
H -1.687 -1.657 1.112

21
product, 4.9 kcal/mol relative to the reactant
C 1.568 0.115 -0.793
C 0.749 0.829 0.232
O 2.636 -0.414 -0.553
Br 3.146 -1.774 -3.442
C -0.622 0.167 0.482
C -1.298 0.923 1.623
C -1.502 0.248 -0.764
C -0.424 -1.293 0.885
H 1.162 0.064 -1.818
H 1.324 0.869 1.156
H 0.584 1.851 -0.124
H 3.130 -1.246 -2.101
H -2.287 0.509 1.818
H -0.711 0.848 2.539
H -1.414 1.979 1.377
H -2.482 -0.181 -0.556
H -1.077 -0.303 -1.603
H -1.647 1.283 -1.074
H -0.001 -1.882 0.070
H 0.247 -1.374 1.739
H -1.380 -1.740 1.158

Changing bonds at start, saddle and product (Å; atoms numbered as listed): C1-Br4 1.99, 2.78, 3.62; O3-H12 0.96, 1.01, 1.83; Br4-H12 2.82, 2.22, 1.44


CCC(C)C#CCC=N → CCC(C)C#C/C=C\N ([1,3] hydrogen shift)

22
reactant, positions in Å
C 2.718 -1.376 1.730
C 1.588 -1.300 0.716
C 0.916 0.078 0.657
C 0.227 0.448 1.971
C -0.048 0.122 -0.447
C -0.849 0.124 -1.351
C -1.842 0.177 -2.424
C -2.920 1.182 -2.125
N -3.246 2.056 -2.987
H 3.472 -0.612 1.530
H 3.211 -2.347 1.687
H 2.361 -1.235 2.748
H 0.823 -2.047 0.943
H 1.970 -1.538 -0.278
H 1.692 0.822 0.453
H -0.266 1.414 1.888
H -0.528 -0.299 2.221
H 0.945 0.500 2.787
H -2.304 -0.808 -2.534
H -1.383 0.438 -3.375
H -3.382 1.103 -1.139
H -3.994 2.646 -2.627

22
transition state, 65.8 kcal/mol above the reactant
C 2.799 -1.226 1.659
C 1.623 -1.262 0.693
C 0.884 0.077 0.583
C 0.269 0.509 1.917
C -0.150 -0.003 -0.453
C -1.021 -0.090 -1.292
C -2.038 -0.151 -2.307
C -3.131 0.785 -2.060
N -2.796 1.905 -2.616
H 3.493 -0.426 1.397
H 3.350 -2.165 1.634
H 2.476 -1.063 2.686
H 0.907 -2.028 0.998
H 1.974 -1.541 -0.301
H 1.617 0.835 0.286
H -0.292 1.433 1.796
H -0.418 -0.259 2.276
H 1.036 0.671 2.671
H -2.307 -1.161 -2.603
H -1.797 1.268 -3.023
H -4.062 0.657 -1.515
H -3.253 2.787 -2.378

22
product, -5.5 kcal/mol relative to the reactant
C 2.985 -1.170 1.246
C 1.637 -1.265 0.545
C 0.863 0.060 0.526
C 0.523 0.557 1.933
C -0.354 -0.090 -0.277
C -1.364 -0.276 -0.921
C -2.550 -0.427 -1.690
C -3.158 0.630 -2.262
N -2.674 1.919 -2.232
H 3.594 -0.377 0.809
H 3.535 -2.104 1.146
H 2.877 -0.963 2.308
H 1.013 -2.022 1.026
H 1.782 -1.590 -0.486
H 1.497 0.809 0.041
H -0.061 1.474 1.883
H -0.067 -0.192 2.462
H 1.427 0.757 2.505
H -2.970 -1.412 -1.826
H -1.962 2.093 -1.541
H -4.061 0.488 -2.838
H -3.353 2.654 -2.313

Changing bonds at start, saddle and product (Å; atoms numbered as listed): C7-H20 1.09, 1.61, 2.59; N9-H20 2.50, 1.25, 1.01